Easiest reactions found, calculated (gas phase, no zero-point energy; relative to separate molecules; products apart, ions in contact; closed-shell steps only)

**CP(CN)CCBr**
* CP1CC[NH2+]C1.[Br-], energy change -7.2 ± 0.5 kcal/mol, activation energy 52.1 ± 0.5 kcal/mol
* Br.C=CP(C)CN, energy change +22.0 ± 0.5 kcal/mol, activation energy 59.6 ± 0.5 kcal/mol
* C[PH]1(CN)CC1Br, energy change +58.6 ± 0.5 kcal/mol, activation energy 74.1 ± 0.5 kcal/mol
* C=P(C)(N)CCBr, energy change +8.4 ± 0.5 kcal/mol, activation energy 76.8 ± 0.5 kcal/mol

**C=C1C(=O)C1=O.CC(=S)N1N=CO1**
* O=C1C(O)=C1CCC(=S)N1N=CO1, energy change -44.1 ± 0.9 kcal/mol, activation energy 43.7 ± 1.0 kcal/mol

**C=NC(=C)C(S)(Cl)SO**
* C=NC1(C)S(=O)C1(S)Cl, energy change +4.0 ± 0.6 kcal/mol, activation energy 25.2 ± 0.6 kcal/mol
* C=NC(=C)C(S)(Cl)[SH]=O, energy change +11.6 ± 0.6 kcal/mol, activation energy 36.5 ± 0.6 kcal/mol
* OSC(S)(Cl)C1=NCC1, energy change -0.9 ± 0.6 kcal/mol, activation energy 39.0 ± 0.6 kcal/mol
* C=N[C@]1(C)S[C@]1(Cl)SO, energy change -7.0 ± 0.6 kcal/mol, activation energy 40.2 ± 0.7 kcal/mol

**C[C@H](N)[C@@](O)(CCl)[C@@]1(C)CO1**
* C[C@H](N)[C@@](O)(CCl)[C@H](C)C=O, energy change -18.4 ± 0.8 kcal/mol, activation energy 57.5 ± 2.1 kcal/mol

**C=C1CNC[C@H](C)[C@]1(F)CN**
* C=C(C)[C@@](F)(CN)[C@@H](C)C=N, energy change +6.3 ± 0.8 kcal/mol, activation energy 60.6 ± 0.8 kcal/mol
* C=CCNC/C(C)=C(\F)CN, energy change +24.1 ± 0.8 kcal/mol, activation energy 65.5 ± 0.8 kcal/mol
* C[C@H]1CN2C[C@@]2(C)[C@@]1(F)CN, energy change +8.9 ± 0.8 kcal/mol, activation energy 83.0 ± 0.8 kcal/mol
* C.C=C1CNC=CC1(F)CN, energy change +14.9 ± 0.8 kcal/mol, activation energy 97.9 ± 2.1 kcal/mol
* C=C[C@@](F)(CN)[C@@H](C)CN=C, energy change +19.4 ± 0.8 kcal/mol, activation energy 98.9 ± 0.8 kcal/mol
* C=C1CNC[C@H](C)[C@H]1F.C=N, energy change +23.0 ± 0.8 kcal/mol, activation energy 103.6 ± 0.8 kcal/mol
* C=NCC(=C)C(F)(CC)CN, energy change +17.4 ± 0.8 kcal/mol, activation energy 112.4 ± 0.8 kcal/mol

**CNOCOC(N)=O**
* CNOCOC(=N)O, energy change +19.6 ± 0.6 kcal/mol, activation energy 52.1 ± 0.6 kcal/mol
* CNOCO.N=C=O, energy change +21.0 ± 0.6 kcal/mol, activation energy 54.0 ± 0.6 kcal/mol
* C=N.NC(=O)OCO, energy change -20.4 ± 0.6 kcal/mol, activation energy 57.8 ± 0.6 kcal/mol
* C=O.CNOC(N)=O, energy change +17.1 ± 0.6 kcal/mol, activation energy 62.6 ± 0.6 kcal/mol

**CN(S)C1(Br)CCO1**
* C=C(Br)N(C)S.C=O, energy change +23.7 ± 0.6 kcal/mol, activation energy 49.7 ± 0.6 kcal/mol
* C/N=C(/Br)CCOS, energy change +4.8 ± 0.6 kcal/mol, activation energy 71.3 ± 0.6 kcal/mol

**CN1C(=O)SNC1O**
* CN(C=O)C(=O)SN, energy change -3.5 ± 0.6 kcal/mol, activation energy 41.1 ± 0.6 kcal/mol
* Cn1cnsc1=O.O, energy change -3.1 ± 0.6 kcal/mol, activation energy 44.4 ± 0.6 kcal/mol
* CNC(=O)SNC=O, energy change -5.2 ± 0.6 kcal/mol, activation energy 48.4 ± 0.6 kcal/mol
* CNC(=O)S/N=C/O, energy change +3.5 ± 0.6 kcal/mol, activation energy 59.5 ± 0.6 kcal/mol
* COC1=NC(O)NS1, energy change +20.2 ± 0.6 kcal/mol, activation energy 79.4 ± 0.6 kcal/mol

**O=C=C=C(F)CCl**
* O=C(F)C#CCCl, energy change -8.5 ± 0.5 kcal/mol, activation energy 48.8 ± 0.5 kcal/mol
* C=C(F)C(Cl)=C=O, energy change -5.3 ± 0.5 kcal/mol, activation energy 59.4 ± 2.1 kcal/mol
* O=C=C1CC1(F)Cl, energy change +10.1 ± 0.5 kcal/mol, activation energy 61.9 ± 2.1 kcal/mol
* F.O=C=C=C=CCl, energy change +23.8 ± 0.5 kcal/mol, activation energy 66.4 ± 0.5 kcal/mol
* OC#C/C(F)=C/Cl, energy change +21.2 ± 0.5 kcal/mol, activation energy 78.5 ± 0.5 kcal/mol

**OCC[NH2+][B-](F)(F)F**
* F.OCCNB(F)F, energy change +33.3 ± 0.6 kcal/mol, activation energy 46.6 ± 0.6 kcal/mol
* C=C[NH2+][B-](F)(F)F.O, energy change +17.9 ± 0.6 kcal/mol, activation energy 69.5 ± 0.6 kcal/mol
* NB(F)F.OCCF, energy change +37.5 ± 0.6 kcal/mol, activation energy 85.7 ± 0.6 kcal/mol
* O=CC[NH2+][B-](F)(F)F.[H][H], energy change +28.4 ± 0.6 kcal/mol, activation energy 97.8 ± 0.7 kcal/mol
* OC/C=[NH+]/[B-](F)(F)F.[H][H], energy change +36.0 ± 0.6 kcal/mol, activation energy 102.7 ± 0.6 kcal/mol

**C1C[Si]12CC2.O=C1CC(F)C1**
* C=C.O=C1CC(F)C[Si]12CC2, energy change -45.9 ± 0.8 kcal/mol, activation energy 28.4 ± 0.8 kcal/mol

**BC(Cl)=C(C)C.O/C=C1/NC1O**
* B[C@H](Cl)C(C)(C)[C@H](O)C1=N[C@@H]1O, energy change -22.1 ± 0.8 kcal/mol, activation energy 13.9 ± 0.8 kcal/mol